Easiest reactions found, calculated (electronic energies, gas phase; products apart; from a machine-learned potential)

reactant: OC(O)N1CCS1
product: C1CSN1.O=CO
barrier: 151 ± 2 kJ/mol
reaction energy: 22 ± 2 kJ/mol

reactant: OC(O)N1CCS1
product: O.O=CN1CCS1
barrier: 160 ± 2 kJ/mol
reaction energy: 5 ± 2 kJ/mol


reactant: O=NSC1NO1
product: O=NONC=S
barrier: 115 ± 2 kJ/mol
reaction energy: -51 ± 2 kJ/mol

reactant: O=NSC1NO1
product: O=CNSN=O
barrier: 142 ± 9 kJ/mol
reaction energy: -248 ± 2 kJ/mol

reactant: O=NSC1NO1
product: N=C=O.ON=S
barrier: 151 ± 9 kJ/mol
reaction energy: -228 ± 2 kJ/mol

reactant: O=NSC1NO1
product: O=NNOC=S
barrier: 166 ± 2 kJ/mol
reaction energy: -47 ± 2 kJ/mol

reactant: O=NSC1NO1
product: N=O.S=C1NO1
barrier: 174 ± 2 kJ/mol
reaction energy: 91 ± 2 kJ/mol

reactant: O=NSC1NO1
product: S=NOC1NO1
barrier: 192 ± 2 kJ/mol
reaction energy: 24 ± 2 kJ/mol